Addition: 10 computed examples (gas phase, no zero-point energy; relative to separate molecules; machine-learned potential)

(barrier; kcal/mol)
C=COC.NC/C=C\O | COCCC(C=O)CN | 39 ± 1
CC(=O)O.CN(C)/C=C/O | CC(=O)OC(CO)N(C)C | 13 ± 1
C=CO.O=[O+][O-] | O=CCOOO | 7 ± 2
C=C/C=C/OC.O=C/C=C\O | C=CCC(OC)OC=C=CO | 52 ± 1
O/C=C/CF.c1ccoc1 | O=C[C@@H](CF)[C@@H]1CC=CO1 | 34 ± 1
Cl.Nc1ccc(/C=C/O)cc1 | NC1=C[C@@H](Cl)[C@H](/C=C/O)C=C1 | 37 ± 1
O/C=C\S.c1ccoc1 | O=C[C@@H](S)[C@H]1C=COC1 | 35 ± 1
CC(=O)/C=C/O.O | CC(=O)CC(O)O | 42 ± 1
O=[N+]([O-])/C=C/O.P | O/C=C/N(O)OP | 37 ± 2
CS(=O)(=O)/C=C/O.Cl | CS(=O)(=O)CC(O)Cl | 33 ± 1